Addition, calculated (gas phase, no zero-point energy; relative to separate molecules; closed-shell steps only; from a machine-learned potential)

(barrier, reaction energy; eV)
C[C@@H](N)[C@H](C)O.O=C=NC(=O)S → C[C@H](O)[C@H](N)CO/C(S)=N\C=O: 3.26 ± 0.04, 0.72 ± 0.04
CCNN(C)S.O=C(C=S)CO → CCNN(C)SSCC(=O)CO: 1.41 ± 0.04, -1.41 ± 0.04
CNC=C=CBr.CNCOC=O → C/N=C\C(=C/Br)OCOCNC: 2.90 ± 0.04, 0.08 ± 0.04
C=C(Cl)OCO.C=C1NN2CC12 → C=C(Cl)OCOC[C@H]1NN2C[C@H]12: 2.78 ± 0.04, -0.47 ± 0.04
C=C1CC1PC.N#CCC=N → CPC1C=C1CC(=N)CC=N: 2.01 ± 0.03, 0.23 ± 0.03
C/C(C(=O)F)=[N+](\C)S[O-].N=C/C=C(/S)Cl → CC(C(=O)F)N(C)S(=O)N/C=C/C(=S)Cl: 0.57 ± 0.10, -1.57 ± 0.05
N#CC(=S)SN.N#CNC=O → N=C(N=C=NC=O)C(=S)SN: 1.45 ± 0.03, -0.09 ± 0.03
C=NC(O)=S.CNC1CS1 → O/C(S)=N/CCNC1CS1: 1.92 ± 0.03, -0.97 ± 0.03
C=NC(=O)NBr.N=C1OC1O → N=C1OC1OC/N=C(\O)NBr: 0.60 ± 0.03, -0.26 ± 0.03
C[C@H]1CO[C@@H]1S.FC(Cl)=C1NN1 → C[C@H]1CO[C@@H]1SC1([C@H](F)Cl)NN1: 1.99 ± 0.09, -1.79 ± 0.04